Calculated barriers (gas phase, electronic energies)

C/C=C1/NC(=[CH2:1])[O:4][C:2](C)([CH3:3])S1 → C/C=C(/NC([CH3:1])=[O:4])S[C:2](C)=[CH2:3] (rearrangement): broken C2-O4, C3-H5; formed C1-H5; barrier 45.2 ± 0.8 kcal/mol

C/C=C1\SC(C)(C)OC(=[CH2:1])[NH:2]1 → C/C=C1\SC(C)(C)OC([CH3:1])=[N:2]1 ([1,3] hydrogen shift): broken N2-H3; formed C1-H3; barrier 53.2 ± 0.8 kcal/mol

CC1(C)O[C:2](=[CH2:1])N/[C:3](=[CH:4]/C)S1 → CC1(C)O[C@@:2]23N[C@:3]2(S1)[C@@H:4](C)[CH2:1]3 (rearrangement): formed C1-C4, C2-C3; barrier 83.9 ± 2.2 kcal/mol